[R]C(O)(O)CC(F)(F)F (loss of water): calculated barriers for 6 substituents R (gas phase, electronic energies; products apart; lowest routes found; ±3 kJ/mol)

R = difluoromethyl: OC(O)(CC(F)(F)F)C(F)F → O.O=C(CC(F)(F)F)C(F)F

| R | barrier relative to R = H (kJ/mol) | reaction energy (kJ/mol) |
|---|---|---|
| 2-thienyl | -10 | 22 |
| isopropenyl | -9 | 28 |
| cyclobutyl | -8 | 38 |
| phenyl | -6 | 30 |
| H | 0 | 50 |
| difluoromethyl | 11 | 62 |
(R = H: 197 kJ/mol)